Computed barriers for different R in [R]C(C)O[N+](=O)[O-] (gas phase, electronic energies; products apart; closed-shell steps only; lowest routes found; ±0.6 kcal/mol)

R = phenoxy: CC(Oc1ccccc1)O[N+](=O)[O-] → C=COc1ccccc1.O=[N+]([O-])O

R,barrier / kcal/mol,reaction energy / kcal/mol
amino,30.0,22.7
acetamido,34.9,18.1
methoxy,35.6,20.2
phenoxy,37.4,21.1
hydroxy,41.9,23.9
mercapto,43.2,18.9
phenyl,43.3,17.7
cyclopropyl,43.7,19.7
acetoxy,44.4,22.4
propynyl,44.8,15.3
hydroxymethyl,45.4,20.7
silyl,46.0,15.6
4-pyridyl,46.4,17.0
ethynyl,46.8,14.5
isopropyl,46.8,20.5
ethyl,47.0,21.1
2-oxopropyl,47.0,21.1
allyl,47.1,20.8
benzyl,47.3,21.4
trifluoromethoxy,47.5,21.0
propargyl,48.1,20.5
cyanomethyl,49.5,19.1
formyl,49.6,14.7
chloromethyl,50.1,19.6
dihydroxyboryl,50.1,18.0
carboxy,51.0,15.8
chloro,51.0,19.8